Easiest reactions found, calculated (electronic energies, gas phase; reactants and products apart)

Start: C=CC1(C)C=CCCC1
  C[C@H]1[C@H]2C=CCC[C@@]12C   barrier 42.0 ± 0.4 kcal/mol, ΔE = 5.2 ± 0.4 kcal/mol
  C[C@H]1[C@@H]2C=C[C@@]1(C)CC2   barrier 90.5 ± 0.4 kcal/mol, ΔE = -5.8 ± 0.4 kcal/mol
  C=CCC/C=C(\C)C=C   barrier 92.1 ± 2.0 kcal/mol, ΔE = 18.1 ± 0.4 kcal/mol


Start: CNN1CSC1(C)O
  CN/[N+](C[S-])=C(/C)O   barrier 13.7 ± 0.6 kcal/mol, ΔE = 4.6 ± 0.6 kcal/mol
  CNN(CS)C(C)=O   barrier 24.6 ± 0.6 kcal/mol, ΔE = -22.1 ± 0.6 kcal/mol
  CN/[N+](C[S-])=C(\C)O   barrier 26.8 ± 0.6 kcal/mol, ΔE = 13.9 ± 0.6 kcal/mol
  C=[N+](NC)C(C)(O)[S-]   barrier 35.2 ± 0.6 kcal/mol, ΔE = 9.6 ± 0.6 kcal/mol
  CNNCSC(C)=O   barrier 39.8 ± 0.6 kcal/mol, ΔE = -12.6 ± 0.6 kcal/mol
  C[NH+]1CN1C(C)(O)[S-]   barrier 45.2 ± 0.6 kcal/mol, ΔE = 21.3 ± 0.6 kcal/mol


Start: O=C1CCCC(F)(Cl)C1=O
  O=C1CCCC1(F)Cl.[C-]#[O+]   barrier 54.9 ± 0.7 kcal/mol, ΔE = 0.9 ± 0.7 kcal/mol
  F.O=C1CCC=C(Cl)C1=O   barrier 67.2 ± 0.7 kcal/mol, ΔE = 8.7 ± 0.7 kcal/mol
  O=C1C(O)=CCCC1(F)Cl   barrier 69.3 ± 0.7 kcal/mol, ΔE = -4.8 ± 0.7 kcal/mol
  C=CCC(F)(Cl)C(O)=C=O   barrier 76.3 ± 0.7 kcal/mol, ΔE = 38.0 ± 0.7 kcal/mol
  O=C=C(O)CC/C=C(\F)Cl   barrier 77.5 ± 0.7 kcal/mol, ΔE = 39.7 ± 0.7 kcal/mol
  O=C=C(O)CC/C=C(/F)Cl   barrier 77.6 ± 0.7 kcal/mol, ΔE = 41.1 ± 0.7 kcal/mol
  C=CC(F)(Cl)C(=O)C(=C)O   barrier 78.6 ± 0.7 kcal/mol, ΔE = 22.8 ± 0.7 kcal/mol
  C=CCC(=O)/C(O)=C(/F)Cl   barrier 79.0 ± 0.7 kcal/mol, ΔE = 27.4 ± 0.7 kcal/mol
  O=CC(=O)CC/C=C(/F)Cl   barrier 82.9 ± 0.7 kcal/mol, ΔE = 21.1 ± 0.7 kcal/mol
  O=C1CC[C@H]2[C@](F)(Cl)[C@@]12O   barrier 94.7 ± 2.1 kcal/mol, ΔE = 17.3 ± 0.7 kcal/mol


Start: COC/C(=N/O)NC(C)=O
  COCC1=NOC(C)(O)N1   barrier 39.1 ± 0.7 kcal/mol, ΔE = 0.1 ± 0.7 kcal/mol
  COCC(=N/O)/N=C(\C)O   barrier 45.5 ± 0.8 kcal/mol, ΔE = 8.4 ± 0.7 kcal/mol
  COCC(/N=C(/C)O)=N/O   barrier 52.1 ± 0.7 kcal/mol, ΔE = 8.0 ± 0.7 kcal/mol


Start: COC(C)N1NO1.N=C/C(S)=C/O
  COC(C)N=N.N=C[C@]1(S)O[C@H]1O   barrier 31.6 ± 0.9 kcal/mol, ΔE = -49.3 ± 0.9 kcal/mol


Start: CN([SiH3])C(=O)PNN
  CN([SiH3])/C([O-])=P/N[NH3+]   barrier 36.7 ± 0.6 kcal/mol, ΔE = 17.2 ± 0.6 kcal/mol
  CN([SiH3])/C([O-])=P\N[NH3+]   barrier 47.2 ± 0.6 kcal/mol, ΔE = 37.0 ± 0.6 kcal/mol
  CN([SiH3])/C(O)=P\NN   barrier 47.5 ± 0.6 kcal/mol, ΔE = 21.5 ± 0.6 kcal/mol
  CN[SiH3].NNP=C=O   barrier 59.9 ± 0.6 kcal/mol, ΔE = 35.6 ± 0.6 kcal/mol
  CN([SiH3])C(=O)[PH](=N)N   barrier 60.7 ± 0.6 kcal/mol, ΔE = -26.8 ± 0.6 kcal/mol